Easiest reactions found, calculated (gas phase, electronic energies; products apart; closed-shell steps only; machine-learned potential)

product, barrier, reaction energy (kcal/mol)

Start: N#CC1(F)CC(P)=C1F
C=C(P)/C(F)=C(/F)C#N	32.5 ± 0.6	-2.5 ± 0.6
F.N#CC1=C(F)C(=P)C1	66.2 ± 0.6	4.1 ± 0.6
F.N#CC1=C(F)C(P)=C1	77.6 ± 0.7	41.5 ± 0.6
CC(F)(C#N)C(F)=C=P	78.8 ± 2.1	5.5 ± 0.6
Start: CON(C)B(C)C
C=NB(C)C.CO	65.9 ± 0.5	-10.4 ± 0.5
C.CB1CON1C	78.6 ± 0.5	23.3 ± 0.5
COB(C)N(C)C	87.4 ± 0.8	-59.3 ± 0.5
Start: CCCC1(F)CP1NO
C=C(F)CCC.N=PO	44.1 ± 2.1	-49.1 ± 0.7
CCCC1(F)CNP1O	44.6 ± 0.8	-61.0 ± 0.6
CCCC(C)(F)/P=N/O	55.4 ± 2.1	-2.9 ± 0.6
CC/C=C1\CP1NO.F	62.9 ± 0.6	18.7 ± 0.6
CCCC1=CP1NO.F	68.2 ± 0.7	19.1 ± 0.7